Calculated relative energies of isomers, kJ/mol (electronic energies, gas phase; best shapes found; ±3 kJ/mol)

FC(F)[C@H]1CCC[C@@H]1F  0
FC[C@H]1CC[C@@H](F)[C@@H]1F  37
C=CCCC(F)C(F)F  83
FC[C@H]1CC[C@@H]1C(F)F  87
F/C=C/C(CF)CCF  118